Computed reactions, easiest found (gas phase, no zero-point energy; reactants and products apart; closed-shell steps only)

Reactions of C[C@]12CNS[C@H]1C2
→ CC1=C(C)SNC1: Ea = 72.8 ± 0.5 kcal/mol, energy change -9.7 ± 0.5 kcal/mol
→ C=C1CCSNC1: Ea = 75.7 ± 2.1 kcal/mol, energy change -7.6 ± 0.5 kcal/mol
→ CC1=CNSC1C: Ea = 77.6 ± 0.6 kcal/mol, energy change -8.2 ± 0.5 kcal/mol
→ CC1(CN)CC1=S: Ea = 95.0 ± 0.5 kcal/mol, energy change +14.2 ± 0.5 kcal/mol
→ C=NS[C@H]1C[C@@H]1C: Ea = 104.8 ± 0.5 kcal/mol, energy change +13.2 ± 0.5 kcal/mol

* * *

Reactions of CC(=O)[C@]1(C)NN(C)[C@H]1O
→ CNNC(C)(C=O)C(C)=O: Ea = 36.9 ± 0.7 kcal/mol, energy change -8.5 ± 0.7 kcal/mol
→ C/N=C/O.CC(=N)C(C)=O: Ea = 47.2 ± 2.1 kcal/mol, energy change -19.4 ± 0.7 kcal/mol  (retro-[2+2] cycloaddition)
→ CC(=O)C(C)NN(C)C=O: Ea = 86.0 ± 0.7 kcal/mol, energy change -21.6 ± 0.7 kcal/mol

* * *

Reactions of CON(C)PC.FCC1C=CC1
→ CON(C)P(C)[C@@H]1C[C@H](CF)C1: Ea = 36.4 ± 0.8 kcal/mol, energy change -34.5 ± 0.8 kcal/mol  (addition)
→ CON(C)P(C)[C@@H]1C[C@@H](CF)C1: Ea = 42.4 ± 0.8 kcal/mol, energy change -34.8 ± 0.8 kcal/mol  (addition)

* * *

Reactions of COOC(=O)O.Cc1ccc(O)o1
→ COOC(=O)OC1(C)CC=C(O)O1: Ea = 28.6 ± 0.5 kcal/mol, energy change -5.1 ± 0.5 kcal/mol  (addition)
→ C=C1OC(O)=CC1C(O)(O)OOC: Ea = 44.8 ± 0.5 kcal/mol, energy change +12.0 ± 0.5 kcal/mol  (addition)